Calculated reactions, lowest barriers found (gas phase, no zero-point energy; reactants and products apart; ±4 kJ/mol)

Reactions of C#[N+][O-].CN(C)c1ccccn1
1. CN(C)C1=N[C@@H]2C=C[C@H]1C=[N+]2[O-]; barrier 149 kJ/mol, ΔE -4 kJ/mol  ([4+2] cycloaddition)
2. C#N.C[N+](C)([O-])c1ccccn1; barrier 208 kJ/mol, ΔE -3 kJ/mol  (substitution at oxygen)

---

Reactions of C#[N+][O-].Cc1ccc(-c2ccccn2)cc1
1. Cc1ccc(C2=NC=C[C@@H]3ON=C[C@H]23)cc1; barrier 78 kJ/mol, ΔE -58 kJ/mol  (cycloaddition)